Isomers by computed energy, kcal/mol (gas phase, electronic energies; best shapes found; machine-learned potential)

| isomer | energy |
|---|---|
| C=C(C)/C=C\[O-] | 0 |
| C=C(C)/C=[C-]\O | 41 ± 1 |
| C[C-]1C=COC1 | 44 ± 2 |
| C=[C-]/C=C\OC | 66 ± 1 |

| isomer | energy |
|---|---|
| CC[C@@H](Cl)C(=O)[C@@H](C)F | 0 |
| CC[C@@H](Cl)[C@H]1OC[C@@H]1F | 22 ± 1 |
| CCC(Cl)/C(=C\F)OC | 25 ± 1 |

| isomer | energy |
|---|---|
| N#COC(=O)C(N)=O | 0 |
| N#COC(=O)C1NO1 | 70 ± 1 |
| N#CO/C([O-])=C1/N[OH+]1 | 134 ± 1 |

| isomer | energy |
|---|---|
| CC/C(SC)=C(/C)F | 0 |
| C/C=C(\SC)C(C)F | 1 ± 1 |
| C/C=C(/SC)C(C)F | 3 ± 1 |
| C=C[C@@H](SC)[C@@H](C)F | 4 ± 1 |
| C/C=C(\CCF)SC | 4 ± 1 |
| CSC1(C(C)F)CC1 | 7 ± 1 |